Isomers by computed energy, kJ/mol (gas phase, electronic energies; best shapes found; ±2 kJ/mol)

isomer,energy
C[C@@H]1C=CN[C@H](O)C1,0
CC(C)C1CN=CO1,2
C[C@H]1C[C@@H]2NC[C@H]1O2,14
C[C@H]1C=CNC[C@H]1O,15
C[C@H]1CC=NC[C@H]1O,15

isomer,energy
BC(C)C=O,0
CCC1=[O+][BH2-]1,6
BCCC=O,7

isomer,energy
CCC(=S)CC(C)C(C)C,0
C/C=C(\S)CC(C)C(C)C,11
C/C=C(/S)CC(C)C(C)C,13
C=C(CC(S)CC)C(C)C,22

isomer,energy
C[C@@H]1C(S)=CN[C@@H]1F,0
C[C@H]1C=NC[C@]1(F)S,7
CC1=CNCC1(F)S,22
C[C@H]1C=[NH+]C[C@]1(F)[S-],134
C[C@H]1C=[NH+][CH-][C@]1(F)S,151